Calculated reactions (gas phase, electronic energies; relative to the pair in contact)

N#Cc1ccc(CF)[cH:1]c1.[OH-:2]>>N#Cc1ccc(CF)[c-:1]c1.[OH2:2]
broken C1–H3; formed H3–O2
barrier 5.3 ± 0.8 kcal/mol

N#Cc1ccc([CH2:1]F)cc1.[OH-:2]>>N#Cc1ccc([CH-:1]F)cc1.[OH2:2]
broken C1–H3; formed H3–O2
barrier 6.5 ± 0.8 kcal/mol

C#C[CH2:1]C(=O)OC(C)=O.N#C[CH2-:2]>>C#C/[CH:1]=C(/[O-])OC(C)=O.N#C[CH3:2]
broken C1–H3; formed H3–C2
barrier 1.5 ± 0.8 kcal/mol

C[C:3]#[O+].c1csc([CH2:1][F:2])c1>>C1=CC(=[CH2:1])[S+]=C1.C[C:3](=O)[F:2]
broken C1–F2; formed F2–C3
barrier 8.1 ± 0.7 kcal/mol

[O+]#C[CH3:3].c1csc([CH2:1][F:2])c1>>C1=CC(=[CH2:1])[S+]=C1.O=C=[CH2:3].[FH:2]
broken C1–F2, C3–H4; formed F2–H4
barrier 25.8 ± 0.7 kcal/mol

O[O-:3].[CH3:1][F:2]>>O[O:3][CH3:1].[F-:2]
broken C1–F2; formed C1–O3
barrier 10.2 ± 0.3 kcal/mol

CSCC(=O)[O:1][C:2](C)=O.[Cl-:3]>>CSCC(=O)[O-:1].C[C:2](=O)[Cl:3]
broken O1–C2; formed C2–Cl3
barrier 20.2 ± 0.7 kcal/mol

CC(=O)OC(=O)C[S:1][CH3:2].[Cl-:3]>>CC(=O)OC(=O)C[S-:1].[CH3:2][Cl:3]
broken S1–C2; formed C2–Cl3
barrier 40.0 ± 0.7 kcal/mol

F[CH2:1]c1ccncc1.[OH-:2]>>F[CH:1]=C1C=C[N-]C=C1.[OH2:2]
broken C1–H3; formed H3–O2
barrier 6.4 ± 0.6 kcal/mol

FCc1ccnc[cH:1]1.[OH-:2]>>FCC1=[C:1]=C[N-]C=C1.[OH2:2]
broken C1–H3; formed H3–O2
barrier 7.0 ± 0.6 kcal/mol

FCc1ccnc[cH:1]1.[OH-:2]>>FCC1=C[CH-]N=C[CH:1]1[OH:2]
formed C1–O2
barrier 13.9 ± 0.7 kcal/mol

[Cl-:3].c1cc([CH2:1][F:2])ccn1>>[F-:2].c1cc([CH2:1][Cl:3])ccn1
broken C1–F2; formed C1–Cl3
barrier 35.2 ± 0.6 kcal/mol

F[CH2:1][c:2]1ccncc1.[Cl-:3]>>F[CH2:1][Cl:3].c1c[c-:2]ccn1
broken C1–C2; formed C1–Cl3
barrier 81.7 ± 0.6 kcal/mol

FCc1c[cH:1][n:2][cH:3]c1.[Cl-]>>FCC1=C[C:1](=[NH:2])[CH:3]=C1.[Cl-]
broken C1–H4, N2–C3; formed C1–C3, N2–H4
barrier 115.4 ± 0.6 kcal/mol

CC(=O)OC(=O)CC#[C:1]C.[OH-:2]>>CC(=O)OC(=O)C/[C-]=[C:1](/C)[OH:2]
formed C1–O2
barrier 8.4 ± 0.4 kcal/mol

C=CCCC(=O)OC(=O)[CH3:1].C[S-:2]>>C=CCCC(=O)OC([O-])=[CH2:1].C[SH:2]
broken C1–H3; formed H3–S2
barrier 14.5 ± 0.8 kcal/mol

C[C:3](C)([CH2:1][F:2])[CH3:4].[OH3+:5]>>C[C+:3](C)[CH2:1][CH3:4].[FH:2].[OH2:5]
broken C1–F2, C3–C4, O5–H6; formed C1–C4, F2–H6
barrier 8.0 ± 0.5 kcal/mol

C[C+:3](C)C.FC[CH:1]1CC[CH2:2]1>>C[C:3](C)(C)[C+:1](CF)CC[CH3:2]
broken C1–C2, C1–H4; formed C1–C3, C2–H4
barrier 30.9 ± 0.7 kcal/mol

C[S-:2].O=C(CCO)OC(=O)[CH3:1]>>C[SH:2].O=C(CCO)OC([O-])=[CH2:1]
broken C1–H3; formed H3–S2
barrier 10.1 ± 0.8 kcal/mol